Calculated reactions, lowest barriers found (electronic energies, gas phase; reactants and products apart; closed-shell steps only)

reaction, reaction energy, barrier (kJ/mol)
CC(C)[C@H](C)[C@H](C)CCl>>C=C(C)C(C)C(C)C.Cl  68 ± 3  245 ± 3
[BH3-][O+]=C=NC[Si](C)(C)C>>BO/C=N/C[Si](C)(C)C  -127 ± 3  58 ± 3
C=C[C@H]1[C@@H](OC)O[C@@H]1C>>C=C/C=C\OC.CC=O  42 ± 2  217 ± 2
C=C[C@H]1[C@@H](OC)O[C@@H]1C>>C=C/C=C/C.COC=O  -38 ± 2  251 ± 2
C=C[C@H]1[C@@H](OC)O[C@@H]1C>>C=CC(C=C)C(O)OC  -22 ± 2  285 ± 2
C/N=N/C(S)=C(\C=O)OC>>COC1=C(S)N=[N+](C)C1[O-]  83 ± 3  86 ± 3
C/N=N/C(S)=C(\C=O)OC>>C/N=N/C(=S)/C(=C/O)OC  24 ± 3  253 ± 3
C/N=N/C(S)=C(\C=O)OC>>C/N=N/C([SH+]C)=C(/[O-])C=O  98 ± 3  266 ± 9
C/N=N/C(S)=C(\C=O)OC>>C=NN/C(S)=C(\C=O)OC  -14 ± 3  299 ± 3
C=C(C#N)CBr.OC1=NN=CC1>>C=C(CBr)C(=N)N1N=CCC1=O  -99 ± 4  55 ± 4
C=C(C#N)CBr.OC1=NN=CC1>>N#C[C@]1(CBr)C[C@]2(O)C[C@H]1N=N2  -88 ± 4  75 ± 4
C=C(C#N)CBr.OC1=NN=CC1>>CC(C#N)(CBr)N1N=CCC1=O  -140 ± 4  106 ± 4
C=C(C#N)CBr.OC1=NN=CC1>>C=C(CBr)C(=N)n1ccc(O)n1  -122 ± 4  116 ± 4
C=C(C#N)CBr.OC1=NN=CC1>>C=C(CBr)C1=N[C@H]2C[C@]1(O)N=N2  -8 ± 4  136 ± 4
C#C/C(O)=C(/C=C)CC>>C#CC(=O)/C(=C\C)CC  -17 ± 2  115 ± 2
CCCSC(C)(Br)CC>>CCC[S+](Br)[C-](C)CC  95 ± 3  127 ± 3
CCCSC(C)(Br)CC>>Br.C/C=C(/C)SCCC  78 ± 3  129 ± 3
CCCSC(C)(Br)CC>>Br.C=C(CC)SCCC  86 ± 3  141 ± 3
CCCSC(C)(Br)CC>>CCCSC(C)(C)CBr  3 ± 3  247 ± 3
CCCSC(C)(Br)CC>>C=C(Br)CC.CCCS  104 ± 3  301 ± 9
CCCSC(C)(Br)CC>>C=CC.CCC(C)(S)Br  104 ± 3  326 ± 9
NBOC[BH2-][OH+]C1CNP1>>C1CPN1.NBOCBO  -143 ± 3  262 ± 3
NBOC[BH2-][OH+]C1CNP1>>C1=PNC1.NBOC[BH2-][OH2+]  52 ± 3  272 ± 3
NBOC[BH2-][OH+]C1CNP1>>C=N.NBOC[BH2-][OH+]C=P  135 ± 3  282 ± 9
NBOC[BH2-][OH+]C1CNP1>>NBOC[BH2-][OH+][C-]1C[NH2+]P1  222 ± 3  320 ± 3